Computed reactions and their energies (gas phase, electronic energies; products apart, ions in contact; closed-shell steps only; machine-learned potential)

# C=CC(=O)/C(N)=C/CC

| product | reaction energy (kcal/mol) |
|---|---|
| C=CC1=C(N)C(CC)O1 | 27.9 ± 0.6 |
| CC[C@H]1[C@H]2CC(=O)[C@@]12N | 14.4 ± 0.6 |
| C=CC(=O)C(=N)CCC | 1.8 ± 0.6 |
| C=C/C(O)=C(/N)C1CC1 | 19.2 ± 0.6 |

---

# C=C(OC)[C@H]1CN[C@@H]1CCC

| product | reaction energy (kcal/mol) |
|---|---|
| C=C=C1CNC1CCC.CO | 36.1 ± 0.8 |
| C=C(OC)C1C=NC1.CCC | 22.5 ± 0.8 |

---

# CC1=CN[SiH2]C1(C)C

| product | reaction energy (kcal/mol) |
|---|---|
| CC1C=[NH+][SiH-]C1(C)C | 31.0 ± 0.6 |
| C[SiH2]/C(C)=C(/C)C=N | 21.3 ± 0.6 |
| CC1C=N[SiH2]C1(C)C | 4.2 ± 0.6 |
| C.CC1=C(C)[SiH2]N=C1 | 17.4 ± 0.6 |
| CC(C)=C(C)/C=N\[SiH3] | 23.7 ± 0.6 |
| C/C(=C/N=[SiH2])C(C)C | 39.5 ± 0.6 |

---

# C#C/C(=N\C)C(C)CP

| product | reaction energy (kcal/mol) |
|---|---|
| C/C=C/P.C=C=C=NC | 34.2 ± 0.6 |
| C=C=C=NC.C=CCP | 35.3 ± 0.6 |
| C#C[C-]([NH+]=C)C(C)CP | 26.6 ± 0.7 |
| CC(CP)C1=C=CCN1 | 15.6 ± 0.6 |

---

# F[C@]1(SP)C[C@]12CS2

| product | reaction energy (kcal/mol) |
|---|---|
| C=C([S-])C/C(F)=[S+]/P | 22.7 ± 0.6 |
| C=C(SP)C1(F)CS1 | -12.7 ± 0.6 |
| FP.S=C1CC12CS2 | 21.5 ± 0.6 |
| F.PSC1=CC12CS2 | 29.5 ± 0.6 |
| FC1(SP)C=C1CS | 12.7 ± 0.6 |

---

# C=C(C#CC)N=O

| product | reaction energy (kcal/mol) |
|---|---|
| CC#CC1=NOC1 | -1.6 ± 0.5 |
| CC1=C=C2CN2O1 | 51.1 ± 0.5 |
| C=C=C=C(C)N=O | 8.4 ± 2.1 |

---

# C/C=C(/F)CC

| product | reaction energy (kcal/mol) |
|---|---|
| CC#CCC.F | 23.7 ± 0.4 |
| CC=C=CC.F | 25.8 ± 0.4 |
| C=C/C(F)=C\C.[H][H] | 34.7 ± 0.4 |
| C.C=CC(=C)F | 19.5 ± 0.4 |

---

# O=C1C=C([B-](O)(O)Br)C(=O)O1

| product | reaction energy (kcal/mol) |
|---|---|
| O=C1C=C(B(O)O)C(=O)O1.[Br-] | 3.2 ± 0.8 |
| O=C1OC(O)=C=C1B(O)O.[Br-] | 66.5 ± 0.8 |